Computed reactant, transition state and product (gas phase, electronic energies; ±0.6 kcal/mol)

CC[SiH2]SC(O)Br → CC[SiH2]Br.OC=S

16
reactant, positions in Å
C 2.9 -0.4 0.2
C 1.6 -0.1 0.9
Si 0.1 -0.3 -0.2
S -1.6 0.3 0.9
C -2.7 0.7 -0.5
O -3.9 1.2 0.0
Br -3.0 -0.8 -1.7
H 3.1 0.3 -0.6
H 3.8 -0.3 0.9
H 2.9 -1.4 -0.2
H 1.6 0.9 1.3
H 1.5 -0.7 1.8
H 0.2 0.6 -1.4
H 0.1 -1.7 -0.7
H -2.3 1.5 -1.1
H -4.3 0.5 0.6

16
transition state, 26.7 kcal/mol above the reactant
C 2.7 -0.4 0.1
C 1.4 -0.2 0.7
Si 0.0 -0.5 -0.5
S -1.6 0.2 1.0
C -2.6 1.1 0.0
O -3.8 1.5 0.4
Br -2.2 -1.1 -1.9
H 2.9 0.3 -0.7
H 3.6 -0.4 0.8
H 2.8 -1.4 -0.4
H 1.3 0.8 1.2
H 1.2 -0.9 1.6
H 0.2 0.6 -1.5
H 0.3 -1.9 -0.9
H -2.3 1.4 -1.0
H -4.0 1.2 1.3

16
product, -8.7 kcal/mol relative to the reactant
C 2.2 -1.0 0.9
C 0.8 -1.3 0.5
Si 0.4 -1.0 -1.3
S -0.8 2.3 0.8
C -2.2 2.1 -0.0
O -3.3 2.8 0.1
Br -1.7 -1.4 -1.7
H 2.5 0.1 0.7
H 2.4 -1.2 1.9
H 2.9 -1.6 0.3
H 0.1 -0.6 1.1
H 0.5 -2.3 0.8
H 0.7 0.4 -1.7
H 1.2 -1.9 -2.1
H -2.4 1.4 -0.8
H -3.1 3.5 0.8

Changing bonds at start, saddle and product (Å; atoms numbered as listed): Si3–S4 2.15, 2.35, 4.06; C5–Br7 1.99, 2.90, 3.86; Si3–Br7 3.51, 2.67, 2.23


CSN=C=C=C(C)C → C=S.CC(C)=CC#N

17
reactant, positions in Å
C 3.0 -1.2 0.7
S 2.4 -1.6 2.4
N 0.8 -1.1 2.5
C 0.2 -0.6 1.5
C -0.5 -0.0 0.6
C -1.2 0.5 -0.4
C -2.6 0.9 -0.1
C -0.7 0.8 -1.8
H 2.1 -0.8 0.2
H 3.8 -0.5 0.8
H 3.2 -2.2 0.2
H -2.8 2.0 -0.3
H -3.3 0.4 -0.8
H -2.9 0.7 0.9
H 0.4 0.5 -1.9
H -0.7 1.9 -2.0
H -1.3 0.3 -2.5

17
transition state, 20.4 kcal/mol above the reactant
C 2.2 -1.4 0.4
S 2.0 -2.9 -0.4
N 0.1 -2.8 -1.2
C -0.3 -1.7 -0.9
C -0.2 -0.5 -0.3
C -0.8 0.7 -0.1
C -2.2 0.9 -0.6
C -0.1 1.7 0.7
H 1.1 -0.8 0.2
H 2.3 -1.5 1.5
H 3.0 -0.8 -0.1
H -2.9 1.2 0.3
H -2.6 0.1 -1.1
H -2.2 1.8 -1.2
H -0.8 2.0 1.6
H -0.1 2.6 0.1
H 0.8 1.5 1.0

17
product, -22.5 kcal/mol relative to the reactant
C 3.6 -1.9 0.8
S 2.6 -2.9 -0.1
N -0.7 -2.5 -1.4
C -0.5 -1.5 -0.9
C -0.2 -0.3 -0.2
C -1.0 0.7 -0.1
C -2.4 0.7 -0.8
C -0.7 2.0 0.6
H 0.8 -0.2 0.3
H 3.5 -1.9 1.9
H 4.2 -1.2 0.3
H -3.2 0.9 0.0
H -2.6 -0.2 -1.3
H -2.5 1.5 -1.5
H -1.4 2.2 1.4
H -0.7 2.8 -0.1
H 0.3 1.9 1.0

Changing bonds at start, saddle and product (Å; atoms numbered as listed): C1–H9 1.09, 1.28, 3.26; S2–N3 1.69, 2.11, 3.64; C5–H9 2.73, 1.46, 1.08


NOC1CN1Cl → C1=NC1.[Cl-].[NH2+]=O

11
reactant, positions in Å
N 1.1 1.7 -0.8
O 0.8 0.3 -1.1
C 0.3 -0.3 0.0
C -0.7 -1.3 -0.2
N -1.1 0.0 0.3
Cl -1.4 -0.0 2.0
H 0.2 2.1 -0.4
H 1.7 1.7 0.0
H 1.0 -0.4 0.9
H -1.0 -1.5 -1.2
H -0.8 -2.2 0.5

11
transition state, 58.4 kcal/mol above the reactant
N 0.8 1.9 -0.9
O 1.2 0.8 -1.2
C 0.4 -0.8 0.3
C -0.7 -1.5 -0.1
N -0.6 -0.1 0.6
Cl -1.3 -0.1 2.6
H -0.2 2.0 -1.0
H 1.2 2.4 -0.2
H 1.5 -0.8 0.7
H -1.0 -1.5 -1.2
H -1.1 -2.3 0.5

11
product, 51.6 kcal/mol relative to the reactant
N 1.6 1.8 0.8
O 2.3 0.8 0.3
C -0.2 -0.9 -0.5
C -1.3 -1.7 -1.0
N -1.3 -0.5 -0.1
Cl -1.7 1.3 1.4
H 0.7 1.7 1.1
H 2.2 2.6 1.1
H 0.9 -0.6 -0.4
H -1.7 -1.5 -2.0
H -1.5 -2.7 -0.6

Changing bonds at start, saddle and product (Å; atoms numbered as listed): O2–C3 1.37, 2.32, 3.08; N5–Cl6 1.74, 2.12, 2.35